C=CC/C=C\O with 6 partners: lowest computed barriers found (gas phase, no zero-point energy; relative to separate molecules; machine-learned potential, ±0.6 kcal/mol)

| partner | products | barrier (kcal/mol) | reaction energy (kcal/mol) |
|---|---|---|---|
| methylenetrimethylphosphorane | C=CC/C=C\OP(C)(C)(C)C | -5 | -23 |
| hydrogen bromide | C=CCCC(O)Br | 20 | -20 |
| imidazole | O/C=C\C[C@@H]1C[C@@H]2C=N[C@H]1N2 | 30 | -6 |
| furan | C=CC[C@@H](C=O)[C@@H]1C=COC1 | 36 | -11 |
| methanol | COC(C)C/C=C\O | 44 | -23 |
| methanethiol | CSCCC/C=C\O | 50 | -22 |